Calculated barriers (gas phase, electronic energies; closed-shell steps only; from a machine-learned potential)

product, barrier (kcal/mol)

C=C[C@H]1C[C@@H]1N(C)O
C=C[C@H]1C[C@@H]1N=C.O	59.7 ± 0.6  (loss of water)
C=C[C-]1CC1[NH+](C)O	67.4 ± 0.6  ([1,3] hydrogen shift)
C=C=CC(C)N(C)O	68.2 ± 2.1
C=CC1C/C1=N/C.O	68.9 ± 0.6  (loss of water)